Computed reactant, transition state and product (electronic energies, gas phase; machine-learned potential, ±0.6 kcal/mol)

C=CC(C)(CC)CCl → C/C=C(/C)CCl.C=C (loss of ethylene)

Start (Å)
C 1.886 1.360 -0.152
C 1.264 0.355 0.460
C -0.208 0.039 0.453
C -0.681 -0.141 1.896
C -0.418 -1.304 -0.283
C -0.085 -1.300 -1.769
C -1.048 1.088 -0.264
Cl -1.154 2.656 0.593
H 2.958 1.468 -0.077
H 1.357 2.109 -0.723
H 1.860 -0.349 1.035
H -0.502 0.755 2.486
H -0.146 -0.972 2.358
H -1.748 -0.366 1.926
H -1.457 -1.612 -0.137
H 0.198 -2.049 0.226
H -0.788 -0.695 -2.341
H 0.916 -0.909 -1.945
H -0.128 -2.312 -2.169
H -2.071 0.734 -0.368
H -0.653 1.312 -1.250

Saddle point (Å), 57.5 kcal/mol above the start
C 1.682 0.786 -0.720
C 1.177 0.358 0.523
C -0.192 0.250 0.739
C -0.701 -0.272 2.057
C -0.564 -1.335 -0.579
C 0.125 -1.173 -1.791
C -1.119 1.219 0.058
Cl -1.037 2.852 0.811
H 2.752 0.725 -0.874
H 1.236 1.658 -1.185
H 1.819 -0.245 1.157
H -0.882 0.553 2.747
H 0.021 -0.948 2.512
H -1.642 -0.808 1.927
H -1.624 -1.121 -0.547
H -0.251 -2.115 0.102
H -0.397 -0.738 -2.633
H 1.095 -0.146 -1.453
H 0.889 -1.894 -2.054
H -2.155 0.906 0.153
H -0.882 1.357 -0.993

Product (Å), 20.9 kcal/mol from the start
C 1.843 0.299 -0.525
C 1.276 -0.056 0.812
C 0.112 0.343 1.342
C -0.309 -0.055 2.725
C -1.321 -1.270 -1.860
C -0.701 -1.064 -3.020
C -0.848 1.227 0.614
Cl -0.781 2.907 1.266
H 2.746 0.899 -0.402
H 1.152 0.864 -1.146
H 1.900 -0.694 1.427
H -0.483 0.829 3.339
H 0.447 -0.668 3.207
H -1.245 -0.617 2.696
H -2.399 -1.262 -1.790
H -0.768 -1.454 -0.949
H -1.254 -0.884 -3.931
H 2.131 -0.601 -1.071
H 0.377 -1.077 -3.092
H -1.875 0.901 0.763
H -0.648 1.304 -0.446

Changing bonds at start, saddle and product (Å; atoms numbered as listed): C3-C5 1.55, 2.09, 3.86; C6-H18 1.09, 1.45, 3.47; C1-H18 3.05, 1.32, 1.09


CC1(C(=O)C(=O)S)CNN1 → C/C(C[NH+]=N)=C(/[O-])C(=O)S (ring opening)

Start (Å)
C -0.520 1.000 -1.255
C 0.143 0.009 -0.314
C 0.092 0.463 1.125
O 1.034 0.926 1.720
C -1.285 0.288 1.809
O -2.269 0.054 1.154
S -1.317 0.484 3.556
C 1.508 -0.484 -0.806
N 0.817 -1.704 -1.301
N -0.333 -1.396 -0.416
H -1.573 1.127 -1.009
H -0.022 1.968 -1.199
H -0.431 0.624 -2.273
H -0.012 0.787 3.632
H 1.978 0.106 -1.590
H 2.213 -0.661 0.005
H 1.253 -2.542 -0.935
H -1.190 -1.458 -0.956

Saddle point (Å), 36.4 kcal/mol above the start
C -0.709 1.360 -1.173
C 0.049 0.369 -0.366
C -0.049 0.148 1.035
O 0.945 -0.221 1.689
C -1.416 0.268 1.726
O -2.413 0.639 1.155
S -1.434 -0.172 3.433
C 1.337 -0.213 -0.969
N 1.370 -1.581 -0.497
N 0.169 -2.114 -0.605
H -1.624 1.671 -0.683
H -0.082 2.242 -1.337
H -0.942 0.955 -2.160
H -0.122 -0.455 3.452
H 1.264 -0.221 -2.058
H 2.233 0.340 -0.675
H 1.755 -1.695 0.435
H -0.247 -1.728 -1.455

Product (Å), 24.7 kcal/mol from the start
C -0.874 1.235 -1.340
C -0.015 0.481 -0.379
C -0.148 0.246 0.960
O 0.771 -0.434 1.583
C -1.380 0.670 1.730
O -2.177 1.484 1.326
S -1.596 -0.118 3.302
C 1.286 -0.106 -0.833
N 1.442 -1.442 -0.201
N 0.771 -2.442 -0.520
H -1.852 1.425 -0.912
H -0.438 2.204 -1.601
H -0.996 0.678 -2.273
H -0.437 -0.790 3.201
H 1.343 -0.255 -1.912
H 2.152 0.463 -0.486
H 2.227 -1.598 0.423
H 0.007 -2.111 -1.121

Changing bonds at start, saddle and product (Å; atoms numbered as listed): C2-N10 1.49, 2.50, 3.03


CNC(C)OCC=N → C/C=N/C.N=CCO

Start (Å)
C 1.940 1.713 -0.498
N 0.610 1.636 -1.087
C -0.332 0.899 -0.317
C -1.686 0.907 -0.993
O 0.135 -0.449 -0.134
C -0.482 -1.134 0.929
C 0.332 -2.360 1.226
N -0.116 -3.520 1.486
H 2.410 0.739 -0.351
H 2.576 2.322 -1.136
H 1.865 2.210 0.470
H 0.654 1.255 -2.022
H -0.393 1.361 0.676
H -1.599 0.472 -1.989
H -2.414 0.325 -0.429
H -2.052 1.927 -1.083
H -1.512 -1.425 0.693
H -0.507 -0.498 1.825
H 1.410 -2.212 1.224
H -1.135 -3.526 1.440

Saddle point (Å), 49.0 kcal/mol above the start
C 1.903 1.810 -0.098
N 0.601 1.536 -0.679
C -0.494 1.865 -0.090
C -1.827 1.501 -0.610
O -0.101 -0.457 0.331
C -0.376 -1.705 0.844
C 0.499 -2.760 0.211
N 0.161 -3.916 -0.203
H 2.181 0.947 0.503
H 2.629 1.973 -0.890
H 1.840 2.697 0.525
H 0.513 0.621 -1.144
H -0.415 2.561 0.738
H -1.748 0.738 -1.375
H -2.439 1.125 0.204
H -2.304 2.399 -1.014
H -1.426 -2.023 0.694
H -0.195 -1.754 1.934
H 1.542 -2.464 0.085
H -0.839 -4.054 -0.036

Product (Å), 4.8 kcal/mol from the start
C 1.679 1.978 0.886
N 0.420 1.470 0.372
C -0.622 2.171 0.553
C -1.963 1.745 0.060
O 0.243 -0.815 -1.288
C -0.074 -1.884 -0.431
C 0.728 -3.094 -0.818
N 0.297 -4.282 -0.958
H 2.092 1.258 1.589
H 2.383 2.073 0.061
H 1.571 2.947 1.382
H 0.336 -0.011 -0.744
H -0.561 3.127 1.085
H -1.891 0.807 -0.483
H -2.649 1.629 0.900
H -2.382 2.508 -0.594
H -1.141 -2.134 -0.481
H 0.160 -1.631 0.609
H 1.787 -2.911 -0.990
H -0.710 -4.308 -0.787

Bond lengths, start to saddle to product (Å; atoms in order): N2-H12 1.01, 1.03, 1.86; C3-O5 1.44, 2.39, 3.61; O5-H12 2.60, 1.93, 0.97